Easiest reactions found, calculated (gas phase, electronic energies; relative to the pair in contact; products in contact; machine-learned potential)

Start: CSC1=CC(=O)C=CC1=O.[BH4-]
- B.CSC1C=C([O-])C=CC1=O: Ea = 38 ± 3 kJ/mol, energy change 35 ± 3 kJ/mol
- [BH3-][OH+]c1ccc([O-])c(SC)c1: Ea = 86 ± 3 kJ/mol, energy change -111 ± 3 kJ/mol
- [BH3-]C1(O)C=CC(=O)C=C1SC: Ea = 137 ± 4 kJ/mol, energy change -114 ± 3 kJ/mol
Start: O=C1C=CC(=O)C(CC(=O)O)=C1.[Br-]
- Br.C=C1C=C([O-])C=CC1=O.O=C=O: Ea = 155 ± 4 kJ/mol, energy change 119 ± 4 kJ/mol
- Br.O=C1CC2=C([O-])C=CC(=O)C2O1: Ea = 176 ± 4 kJ/mol, energy change 143 ± 4 kJ/mol
- O=C=C/C=C([O-])\C=C(/Br)CC(=O)O: Ea = 356 ± 10 kJ/mol, energy change 286 ± 4 kJ/mol
- O=C1C=CC(=O)C(C([O-])(O)CBr)=C1: Ea = 402 ± 4 kJ/mol, energy change 207 ± 4 kJ/mol